Computed reactions and their energies (gas phase, no zero-point energy; relative to separate molecules; from a machine-learned potential, ±0.7 kcal/mol)

# C#N.O=C=CCC1CCC1

| product | reaction energy (kcal/mol) |
|---|---|
| N=CC(=O)/C=C/C1CCC1 | -14.2 |
| C=NC(=O)/C=C\C1CCC1 | -13.1 |

# C#N.C=C(C)C(C)=C=O

| product | reaction energy (kcal/mol) |
|---|---|
| CC1=C(C)C(=O)N=CC1 | -37.4 |
| C=C(CC=N)C(C)=C=O | -7.5 |
| CC(C)=C(C)C(=O)C#N | -23.7 |
| C/C(C=O)=C(\C)CC#N | -26.3 |

# C#N.CC(=C=O)CC(=O)O

| product | reaction energy (kcal/mol) |
|---|---|
| C=C(CC(=O)O)C(=O)C=N | -12.6 |
| CC1(CC(=O)O)C=NC1=O | -12.5 |
| C=NC(=O)/C(C)=C/C(=O)O | -15.8 |
| CC(=C=O)/C=C(/O)OC=N | 15.0 |